[4+2] cycloaddition, calculated (gas phase, no zero-point energy; relative to separate molecules; machine-learned potential, ±0.8 kcal/mol)

reaction energy, barrier in kcal/mol
CC1=NNC1F.PC1=CCC=C1 | C[C@]12[C@H]3C=C(P)[C@H](C3)N1N[C@@H]2F | -22.3 | 16.9
C=NC1=CC1F.S=C1C[C-]2[S+]3OC123 | FC1C2=NCC3(C[C-]4[S+]5OC453)SC21 | -36.0 | 17.0
C=CN=N.S=C(S)C1CC1 | SC1(C2CC2)CC=NNS1 | -23.9 | 20.4
C=C1N2CSN12.Nc1cnccn1 | NC1=N[C@H]2C=N[C@@H]1[C@]1(C2)N2CSN21 | -27.9 | 21.2
C1=NC=NCN1.C=C=CBr | C=C1[C@H](Br)[C@H]2N=CN1CN2 | -28.9 | 27.0
CC#C/C=C\N.OC1=CNC1Br | CC1=C=C[C@H](N)[C@@H]2N[C@H](Br)[C@]12O | -19.9 | 28.9
C=C1ON2CC12.C=CC1=CNC1 | C1=C2CN[C@H]2C[C@@]2(C1)ON1C[C@@H]12 | -41.8 | 29.4
C1=NC=NCN1.C=C=CBr | Br/C=C1/CN2C=NC1NC2 | -25.9 | 31.2
C1=NC=NCN1.C=C=CBr | C=C1[C@H]2N=CN(CN2)[C@H]1Br | -26.6 | 31.8
C#CC(C)[SiH3].O=C1CC=C1Cl | C[C@H]([SiH3])C1=C[C@H]2CC(=C2Cl)O1 | 15.6 | 43.0
BC=C.O=C1CC=C1F | B[C@H]1COC2=C(F)[C@H]1C2 | 36.2 | 45.6
BC=C.O=C1CC=C1F | B[C@H]1COC2=C(F)[C@@H]1C2 | 36.0 | 48.2